Calculated barriers for different R in [R]CS(=O)(=O)Cl with formic acid (addition) (gas phase, no zero-point energy; relative to separate molecules; closed-shell steps only; lowest routes found; ±0.8 kcal/mol)

R = acetamido: CC(=O)NCS(=O)(=O)Cl.O=CO → CC(=O)NC=S(=O)(Cl)OC(O)O

barrier, kcal/mol
CC(C)(C)CS(=O)(=O)Cl.O=CO → CC(C)(C)C=S(=O)(Cl)OC(O)O: 49.8
O=CO.O=S(=O)(Cl)CC(F)(F)F → O=S(Cl)(=CC(F)(F)F)OC(O)O: 44.9
CC(=O)NCS(=O)(=O)Cl.O=CO → CC(=O)NC=S(=O)(Cl)OC(O)O: 49.4
O=CO.O=S(=O)(Cl)CC1CC1 → O=S(Cl)(=CC1CC1)OC(O)O: 50.6
C=C(C)CS(=O)(=O)Cl.O=CO → C=C(C)C=S(=O)(Cl)OC(O)O: 55.3
O=CCS(=O)(=O)Cl.O=CO → O=CC=S(=O)(Cl)OC(O)O: 41.6
O=CO.O=S(=O)(Cl)CS → O=S(Cl)(=CS)OC(O)O: 45.8